[R]CN with N,N-dimethylvinylamine (addition): calculated barriers for 7 substituents R (electronic energies, gas phase; relative to separate molecules; lowest routes found; ±0.6 kcal/mol)

R = acetyl: C=CN(C)C.CC(=O)CN → CC(=O)CNC(C)N(C)C

barrier, kcal/mol
C=CN(C)C.CC(=O)CN → CC(=O)CNC(C)N(C)C: 48
C=CN(C)C.NCCF → CC(NCCF)N(C)C: 50
C=CN(C)C.NCO → CC(NCO)N(C)C: 45
C=CN(C)C.NCC(F)F → CC(NCC(F)F)N(C)C: 46
C=CN(C)C.CN → CNC(C)N(C)C: 52
C=CN(C)C.NCCCl → CC(NCCCl)N(C)C: 49
C=CN(C)C.NCc1ccc(F)cc1 → CC(NCc1ccc(F)cc1)N(C)C: 51